Calculated reactions (electronic energies, gas phase; relative to separate molecules; closed-shell steps only; machine-learned potential)

# CC(C(N)=O)N(C)S
1. C[C@@H]1N(C)S[C@@]1(N)O; activation energy 40.0 ± 0.6 kcal/mol
2. CC(C(=N)O)N(C)S; activation energy 47.4 ± 0.6 kcal/mol
3. CC1C(=O)SN1C.N; activation energy 49.5 ± 0.6 kcal/mol
4. C/C=[N+](/C)[S-].NC=O; activation energy 53.5 ± 0.6 kcal/mol
5. C/C(=C(/N)O)N(C)S; activation energy 70.0 ± 0.6 kcal/mol
6. C=CC(N)=O.CNS; activation energy 71.5 ± 0.6 kcal/mol


# COC#CCCl.FC1=NC1Br
1. COC(=C=CCl)[C@@]1(F)N[C@@H]1Br; activation energy 19.0 ± 0.8 kcal/mol
2. COC(=C=CCl)[C@@]1(F)N[C@H]1Br; activation energy 20.7 ± 0.8 kcal/mol
3. CO[C][C@@H](CCl)[C@@]1(Br)N=C1F; activation energy 55.2 ± 2.2 kcal/mol


# CS[C@@]1(N)CCP[C@H]1CF
1. CS.N=C1CCPC1CF; activation energy 48.0 ± 0.7 kcal/mol
2. CSC(=N)CCPCCF; activation energy 98.2 ± 0.7 kcal/mol
3. CCPC(CF)C(=N)SC; activation energy 100.9 ± 0.7 kcal/mol


# C=C(C)C(CC#N)[SiH2]C
1. C=[SiH2].CC(C)=CCC#N; activation energy 57.0 ± 0.6 kcal/mol
2. C=C(C)/C=[SiH]/C.C=C=N; activation energy 80.6 ± 0.6 kcal/mol
3. C[SiH2]C1=C(C)CN=CC1; activation energy 84.6 ± 2.1 kcal/mol
4. C=C(C)C(C=C=N)[SiH2]C; activation energy 93.0 ± 0.6 kcal/mol
5. C=C(C)C1CC(=N)C[SiH2]1; activation energy 94.0 ± 0.7 kcal/mol
6. C[C@@H]1CC[SiH2][C@H]1CC#N; activation energy 101.7 ± 0.6 kcal/mol


# C#CN/C=N\C.CCCB(C)N
1. C=C(CB(N)CCC)N/C=N\C; activation energy 76.8 ± 2.2 kcal/mol


# CC1(O)[SiH2]N1O
1. C/C(O)=[N+](\O)[SiH2-]; activation energy 30.0 ± 0.4 kcal/mol


# CCC1C=NC(=O)OC1
1. C=O.CC/C=C/N=C=O; activation energy 45.5 ± 0.6 kcal/mol
2. CCC(C=O)CN=C=O; activation energy 58.0 ± 0.6 kcal/mol
3. CC/C(=C/N=C=O)CO; activation energy 64.1 ± 0.6 kcal/mol
4. C=NC(=O)OC/C=C\C; activation energy 72.2 ± 0.6 kcal/mol
5. CCC(C=O)/C=N\C=O; activation energy 74.5 ± 0.7 kcal/mol
6. C=C(/C=N\C(=O)O)CC; activation energy 75.1 ± 0.6 kcal/mol
7. CCC1=CN=C(O)OC1; activation energy 82.8 ± 0.6 kcal/mol


# C=CCC(C)(C=N)CC
1. C/C=C(\C)C=N.C=CC; activation energy 56.1 ± 0.6 kcal/mol
2. C=C(C=N)CC.C=CC; activation energy 59.2 ± 0.7 kcal/mol
3. C=C=C.CC/C(C)=C\N; activation energy 71.5 ± 0.7 kcal/mol
4. C=CC.CCC(C)=C=N; activation energy 74.1 ± 0.6 kcal/mol
5. C[C@@H]1CC[C@](C)(C=N)C1; activation energy 94.5 ± 0.7 kcal/mol
6. C#N.C=CCC(C)CC; activation energy 99.6 ± 0.7 kcal/mol
7. C[C@@H]1C[C@@](C)(C=N)[C@H]1C; activation energy 100.1 ± 0.6 kcal/mol


# CC(F)([SiH3])CO
1. CC(CO)[SiH2]F; activation energy 40.6 ± 0.4 kcal/mol
2. C=C([SiH3])CO.F; activation energy 51.0 ± 0.4 kcal/mol
3. CC(=[SiH2])CO.F; activation energy 67.2 ± 0.4 kcal/mol


# C#CC(=C=NO)NC
1. C=C=C(C#[N+][O-])NC; activation energy 53.0 ± 0.6 kcal/mol
2. C#C[C-](/C=N/O)[NH+]=C; activation energy 64.4 ± 2.1 kcal/mol


# C/C(N)=C\NO.C1=C2CN(C1)O2
1. C[C@@]1(N)[C@@H](NO)[C@H]2CN3C[C@]21O3; activation energy -1.9 ± 2.2 kcal/mol


# C#CC(N)CS.CN1CC(O)=N1
1. C=C(C(N)CS)N1C(=O)CN1C; activation energy 22.4 ± 0.8 kcal/mol
2. CN1CC(=O)N1/C=C/C(N)CS; activation energy 25.0 ± 0.8 kcal/mol
3. C#CC(N)CS.CN1CC(=O)N1; activation energy 44.1 ± 0.8 kcal/mol